Isomers, calculated energies in kcal/mol (electronic energies, gas phase; best shapes found; machine-learned potential, ±0.3 kcal/mol)

C=CC([O-])(O)C=C  0.0
[CH-]=CC(O)(O)C=C  23.6
C=[C-]C(O)(O)C=C  25.5
C=CC1(O)[CH-]CO1  45.5